Calculated reaction path (gas phase, electronic energies; ±0.5 kcal/mol)

CO[C@@]1(F)O[C@H]1O → COC(O)(F)C=O

12
reactant, positions in Å
C -0.268 1.644 0.767
O -0.762 0.397 0.260
C 0.025 -0.131 -0.703
F -0.063 0.554 -1.863
O 1.315 -0.505 -0.370
C 0.320 -1.545 -0.674
O -0.083 -2.345 0.342
H -0.251 2.393 -0.022
H 0.731 1.508 1.177
H -0.957 1.942 1.547
H 0.539 -2.095 -1.575
H -0.473 -1.786 1.023

12
transition state, 27.6 kcal/mol above the reactant
C -0.437 1.674 0.723
O -0.773 0.402 0.167
C 0.290 -0.172 -0.524
F 0.292 0.391 -1.818
O 1.442 -0.239 0.028
C -0.041 -1.630 -0.740
O 0.144 -2.421 0.231
H -0.275 2.403 -0.069
H 0.457 1.598 1.338
H -1.287 1.969 1.328
H -0.286 -2.095 -1.689
H 0.547 -1.848 0.934

12
product, -19.3 kcal/mol relative to the reactant
C -0.588 1.678 0.545
O -0.838 0.326 0.146
C 0.256 -0.341 -0.300
F 0.650 0.194 -1.522
O 1.307 -0.298 0.557
C -0.170 -1.777 -0.607
O 0.521 -2.703 -0.271
H -0.231 2.260 -0.302
H 0.137 1.707 1.355
H -1.542 2.064 0.883
H -1.113 -1.890 -1.156
H 1.687 -1.188 0.576

Changing bonds at start, saddle and product (Å; atoms numbered as listed): O5–C6 1.47, 2.17, 2.39; O7–H12 0.96, 0.99, 2.09; O5–H12 2.60, 2.05, 0.97